[4+2] cycloaddition, calculated (gas phase, electronic energies; relative to separate molecules; closed-shell steps only)

reaction energy, barrier in kcal/mol
C1=CCC=C1.CSCC(=O)O | CSC[C@@]1(O)O[C@H]2C=C[C@@H]1C2 | +3.1 ± 0.8 | 36.0 ± 0.8
C=C/C=C\OC.NC(=O)CC(=O)O | CO[C@@H]1C=CC[C@@](O)(CC(N)=O)O1 | -14.4 ± 0.9 | 34.2 ± 0.9
C=P.O=C(O)Cc1ccco1 | O=C(O)C[C@@]12C=C[C@@H](CP1)O2 | -22.3 ± 0.8 | 8.1 ± 0.8
CC(=O)O.c1ccncc1 | C[C@@]1(O)O[C@H]2C=C[C@@H]1N=C2 | +33.5 ± 0.8 | 54.2 ± 0.8
C=C(C#N)CS.N#CC(O)CF | OC(CF)C1=NCC(CS)=C=N1 | +27.6 ± 0.8 | 39.9 ± 0.8
CCCC(=O)O.c1ccncc1 | CCCC1(O)OC2C=CN1C=C2 | +50.4 ± 0.9 | 66.2 ± 0.9
C=C/C=C\OC.COCCC(=O)O | COCC[C@@]1(O)CC=C[C@H](OC)O1 | -13.7 ± 0.5 | 41.3 ± 0.5
C=CC(=C)OC.CC(=O)OCC(=O)O | COC1=CCC(C)(OCC(=O)O)OC1 | -6.0 ± 0.6 | 44.5 ± 0.6
C1=CCC=C1.COCCC(=O)O | COCC[C@@]1(O)O[C@H]2C=C[C@@H]1C2 | +7.3 ± 0.5 | 36.4 ± 0.5
O=C(O)Cc1ccco1.c1ccncc1 | O=C(O)C[C@@]12OC=C[C@@H]1[C@H]1C=C[C@@H]2C=N1 | +7.9 ± 1.1 | 38.0 ± 1.1
C=CC=C.O=C(O)CC(F)F | OC1(CC(F)F)CC=CCO1 | -7.9 ± 0.8 | 43.5 ± 0.8
C=CC(=C)C.CN(C)CC(=O)O | CC1=CCOC(O)(CN(C)C)C1 | -11.6 ± 0.8 | 43.9 ± 0.8
C=P.O=C(O)Cc1ccncc1 | O=C(O)CC1=C[C@@H]2CP[C@H]1C=N2 | -16.0 ± 0.8 | 15.6 ± 0.9
O=C(O)C[SiH3].c1cc[nH]c1 | O[C@@]1(C[SiH3])O[C@@H]2C=C[C@H]1N2 | +28.7 ± 0.7 | 41.5 ± 0.7
CC(=O)O.c1cc[nH]c1 | C[C@@]1(O)O[C@@H]2C=C[C@H]1N2 | +29.5 ± 0.6 | 43.2 ± 0.6